Isomers, calculated energies in kcal/mol (gas phase, no zero-point energy; best shapes found; ±0.5 kcal/mol)

C[SiH](N)/N=C/C=N  0.0
C[SiH](N)/N=C\C=N  3.6
C[SiH](N)C(=N)C=N  11.3
C[Si]1(N)N/C1=C/N  19.5
C[Si@@H](N)C1=N[C@@H]1N  32.3